Calculated relative energies of isomers, kJ/mol (electronic energies, gas phase; best shapes found)

C=C=C(S)/C(C)=C(\C)N < CC=C=C(S)/C(C)=C\N < C=C1S/C1=C(\C)C(C)N < C#C/C(S)=C(/C)C(C)N < C#CC(=S)[C@H](C)[C@@H](C)N
0, 2 ± 3, 11 ± 3, 19 ± 3, 25 ± 3

C=CCC/B=C(\Cl)C#N < ClC1=C=NC/C=C/CB1 < ClC1=C=NCC2CCB12 < ClC1=C=N/C=C/CCB1
0, 34 ± 3, 39 ± 3, 114 ± 3

N=C1CBOC1=C=O < N=C1C[BH-](C#[O+])C1=O < N=C1CBC(=O)C1=O
0, 100 ± 2, 128 ± 2

C[C@@H]1O[C@@H](C)[C@H](O)C1=O < C=C[C@H](O)C(=O)[C@H](C)O < C=C[C@@H]1O[C@]1(O)[C@H](C)O
0, 46 ± 2, 115 ± 2

CC1=C(F)C(C)(F)NC1 < C/C(F)=N/C/C(C)=C/F < C=C(F)/C(F)=C(/C)CN
0, 45 ± 3, 90 ± 3

C=C(O)/C=C\C#N < [O-]C1=CC=C=[NH+]C1 < O=C1CC=C=NC1 < OC1=CC=C=NC1 < OC1C=C[C]N=C1 < OC12C=CC1=NC2
0, 127 ± 2, 145 ± 2, 201 ± 2, 250 ± 2, 329 ± 2

NSc1ccon1 < C#C/C(=N/O)SN < NSC=C=CN=O < C#CC(N=O)SN
0, 193 ± 2, 245 ± 2, 263 ± 2

C=C1/C(=C\O)CCC1C < C=C(C=C=O)C(C)CC < CCC(C)C(C)=C=C=O < C[C@H]1CCC[C@H]1C#CO < C=C(C#CO)C(C)CC < C[C@H]1[C@H](C)C1(C)C#CO
0, 34 ± 2, 87 ± 2, 114 ± 2, 163 ± 2, 191 ± 2

S=C1OP2CC12 < O=PCC=C=S < [S-]C1=CCP=[O+]1
0, 19 ± 2, 77 ± 9

C=C(C)/C(Cl)=C1/CCBO1 < BOC1C/C1=C(\Cl)C(=C)C < C=C(C)/C(Cl)=C1/CC2[BH2-][O+]12
0, 197 ± 3, 296 ± 3